Calculated reactions (gas phase, electronic energies; closed-shell steps only; from a machine-learned potential)

Reactant: CNC(C)(C)C=N
Product: CN1C(N)C1(C)C
Barrier: 59 ± 2 kcal/mol

Reactant: CNC(C)(C)C=N
Product: C=C(C)C=N.CN
Barrier: 70 ± 1 kcal/mol

Reactant: CNC(C)(C)C=N
Product: CN=C(C)C.[C-]#[NH+].[H][H]
Barrier: 94 ± 1 kcal/mol

Reactant: CNC(C)(C)C=N
Product: C#N.CNC(C)C
Barrier: 99 ± 1 kcal/mol

Reactant: CNC(C)(C)C=N
Product: C.C/N=C(/C)C=N
Barrier: 104 ± 1 kcal/mol